Loss of formic acid, calculated barrier and reaction energy (gas phase, electronic energies; products apart; closed-shell steps only; from a machine-learned potential)

barrier, reaction energy in kJ/mol
CCCC(C)OCO | CCCCC.O=CO | 379 ± 1 | -37 ± 1
C=C(O)C(CP)C(O)O | C=C(O)CCP.O=CO | 335 ± 3 | 4 ± 3
C=C(C=O)OC=O | C#CC=O.O=CO | 260 ± 1 | 131 ± 1
C=C(Br)CC(C)(F)OC=O | C=C(F)CC(=C)Br.O=CO | 211 ± 3 | 84 ± 3
C=C(O)C(CP)C(O)O | C/C(O)=C/CP.O=CO | 147 ± 3 | -2 ± 3
C=C(Br)CC(C)(F)OC=O | C=C(Br)/C=C(/C)F.O=CO | 205 ± 3 | 77 ± 3